Loss of hydrogen cyanide: 10 computed examples (gas phase, no zero-point energy; products apart; closed-shell steps only; ±0.6 kcal/mol)

reaction energy, barrier in kcal/mol
- N=CN1CNCCC1P → C#N.PC1CCNCN1: 16.1, 64.4
- C=C(C(=O)F)N(C)C=N → C#N.C/N=C(/C)C(=O)F: 12.5, 45.9
- N#CP1C=CC1 → C#N.C1=CP=C1: 57.2, 71.6
- C=NCC#CN(C)O → C#N.C=C=CN(C)O: -3.5, 40.9
- BC(C=N)C/C(N)=C\C → BCC/C(N)=C\C.C#N: 10.9, 93.6
- C[Si](C)(C)C(O)C=N → C#N.C[Si](C)(C)CO: 15.5, 94.4
- C=NC(=C)C(C)(O)N=C → C#N.C=N/C(C)=C(\C)O: 0.8, 46.1
- N=COC[C@H]1C[C@@H]1O → C#N.OC[C@H]1C[C@@H]1O: 14.3, 67.6
- C=C(C(=O)F)N(C)C=N → C#N.C=C(NC)C(=O)F: 9.1, 66.2
- BCCC(/C=C\CBr)N=C → BCC/C=C/CCBr.C#N: 7.0, 50.1